Isomers, calculated energies in kcal/mol (electronic energies, gas phase; best shapes found; machine-learned potential)

| isomer | energy |
|---|---|
| C=C(N)C(=N)C(N)=O | 0.0 |
| C=C(N)/C(C=O)=N\N | 35.6 ± 0.6 |
| C=C(N)C1NNC1=O | 40.1 ± 0.6 |
| C=C1NC(=O)C1NN | 41.9 ± 0.6 |
| CC(=N)C(=C=O)NN | 48.1 ± 0.6 |
| CC1=C(NN)C(=O)N1 | 52.4 ± 0.6 |
| C=C(N)C(=C=O)NN | 56.2 ± 0.6 |

| isomer | energy |
|---|---|
| CO[C@@]1(C)C[C@@H](C)P[SiH2]1 | 0.0 |
| CC[C@@H]1P[SiH2][C@@]1(C)OC | 12.7 ± 0.6 |
| C/C=C\C(C)(OC)[SiH2]P | 18.6 ± 0.6 |

| isomer | energy |
|---|---|
| C=C(C)[C@@H]1C(=O)OC[C@@H]1C | 0.0 |
| C=C(C)C(C(=C)C)C(=O)O | 6.4 ± 0.4 |
| C=CCOC(=O)C=C(C)C | 14.5 ± 0.4 |
| C=C(C)[C@H](C=O)[C@@H](C)C=O | 22.6 ± 0.4 |

| isomer | energy |
|---|---|
| CC(=O)SCC(=O)CCF | 0.0 |
| CC(=O)CSC(=O)CCF | 0.9 ± 0.7 |
| CC(=S)COC(=O)CCF | 7.4 ± 0.7 |
| CC1(OC(=O)CCF)CS1 | 8.1 ± 0.7 |
| C=C(CS)OC(=O)CCF | 12.7 ± 0.7 |

| isomer | energy |
|---|---|
| O=C1OCCC1CO | 0.0 |
| O=C1CC(O)CCO1 | 2.8 ± 0.3 |
| C=CC(CO)C(=O)O | 9.7 ± 0.3 |
| O=C1OCC1CCO | 17.2 ± 0.3 |
| O=CCC(C=O)CO | 22.7 ± 0.3 |
| OCC1=C(O)OCC1 | 25.7 ± 0.3 |
| O=C=C(CO)CCO | 33.3 ± 0.3 |

| isomer | energy |
|---|---|
| C=C1[C@@H](C)CC[C@@]1(C)O | 0.0 |
| C#CC(C)(O)CCCC | 32.3 ± 0.4 |
| C=C1OC1(C)CCCC | 32.8 ± 0.4 |